Calculated relative energies of isomers, kJ/mol (electronic energies, gas phase; best shapes found; ±2 kJ/mol)

CC(=O)N(C)C(C)=S < CS/C(C)=N/C(C)=O < C=C(/N=C(/C)O)SC < C=C(O)/N=C(\C)SC < C=C([O-])/[NH+]=C(\C)SC
0, 1, 53, 72, 152

---

[C-]#[N+]C(C)(CCl)CCF < C=C/N=C(/CCl)CCF < C=C/N=C(\CCl)CCF < FCCC1(CCl)CC=N1
0, 9, 14, 28

---

CC1=C(C)O[SiH2]C1 < C=C(C[SiH3])C(C)=O < CC(=O)C1(C)C[SiH2]1 < C=C(O)C1(C)C[SiH2]1 < C[C@@]1(O)[Si@H]2C[C@]21C
0, 147, 177, 236, 251

---

C/C=C(\[O-])C(C)=[NH2+] < C/C=C(/[O-])C(C)=[NH2+] < C/C(N)=C1\OC1C
0, 28, 71